Calculated reaction path (electronic energies, gas phase; from a machine-learned potential, ±3 kJ/mol)

CC[C@@]1(C)SNC[C@H]1N → C=[NH+][S-].CC/C(C)=C\N (retro-[3+2] cycloaddition)

Start (Å)
C -1.9 -1.2 1.0
C -1.6 -0.5 -0.3
C -0.1 -0.2 -0.5
C 0.6 -1.5 -0.6
S 0.1 0.8 -2.0
N 1.7 1.2 -1.5
C 1.8 1.2 -0.1
C 0.5 0.7 0.6
N -0.4 1.7 1.0
H -1.5 -2.2 1.0
H -3.0 -1.3 1.1
H -1.6 -0.6 1.9
H -2.2 0.5 -0.3
H -2.0 -1.0 -1.1
H 0.2 -2.1 -1.4
H 1.7 -1.3 -0.9
H 0.6 -2.1 0.3
H 2.3 0.5 -1.9
H 2.0 2.3 0.3
H 2.7 0.7 0.2
H 0.8 0.1 1.4
H -0.7 2.3 0.3
H 0.1 2.3 1.7

Saddle point (Å), 196 kJ/mol above the start
C -2.3 -1.1 0.9
C -1.6 -0.4 -0.2
C -0.1 -0.4 -0.1
C 0.6 -1.6 -0.5
S 0.3 0.9 -2.3
N 1.8 1.0 -1.7
C 2.0 1.5 -0.5
C 0.5 0.4 0.8
N -0.2 1.5 1.5
H -1.9 -2.1 1.0
H -3.4 -1.1 0.8
H -2.0 -0.6 1.9
H -2.0 0.7 -0.3
H -1.9 -0.8 -1.2
H 0.2 -2.1 -1.4
H 1.7 -1.5 -0.6
H 0.5 -2.4 0.3
H 2.5 0.4 -2.1
H 1.4 2.4 -0.2
H 3.0 1.5 -0.1
H 1.4 0.1 1.3
H -0.8 1.9 0.9
H 0.5 2.1 2.0

Product (Å), 145 kJ/mol from the start
C -2.4 -1.1 1.1
C -1.5 -0.4 0.0
C -0.1 -0.5 0.4
C 0.7 -1.6 -0.1
S 0.1 1.0 -3.0
N 1.6 0.9 -2.4
C 2.1 1.6 -1.3
C 0.5 0.4 1.2
N -0.2 1.5 1.9
H -2.1 -2.2 1.1
H -3.4 -1.1 0.8
H -2.3 -0.7 2.0
H -1.9 0.6 -0.1
H -1.7 -0.8 -1.0
H 0.8 -1.6 -1.2
H 1.8 -1.6 0.2
H 0.3 -2.6 0.1
H 2.3 0.3 -2.8
H 1.5 2.3 -0.8
H 3.1 1.4 -1.1
H 1.5 0.3 1.5
H -1.0 1.7 1.4
H 0.4 2.3 2.1

Changing bonds at start, saddle and product (Å; atoms numbered as listed): C3-S5 1.83, 2.57, 3.69; C7-C8 1.55, 2.26, 3.25